Loss of hydrogen bromide: 10 computed examples (gas phase, electronic energies; reactants and products apart; closed-shell steps only)

(barrier, reaction energy; eV)
- CCCCC(Cl)(Br)/C=C(\C)S → Br.C=C(S)/C=C(/Cl)CCCC: 1.39 ± 0.03, +0.65 ± 0.03
- CCCCC(Cl)(Br)/C=C(\C)S → Br.CCCC/C(Cl)=C\C(C)=S: 1.42 ± 0.03, +0.49 ± 0.03
- N[C@@H]1CCNO[C@@]1(F)Br → Br.NC1=C(F)ONCC1: 1.68 ± 0.03, +1.04 ± 0.03
- C/N=C(/C)C(C)Br → Br.C=N/C(C)=C/C: 1.98 ± 0.02, +0.90 ± 0.02
- C=CC(Br)=C=CCF → Br.C=CC#C/C=C\F: 2.21 ± 0.09, +0.68 ± 0.03
- C#CC(C)C#C.N=CC(O)Br → Br.C#CC(C)C#C.N=CC=O: 2.22 ± 0.04, +0.69 ± 0.03
- CC[Si@@H](C)[C@](C)(Br)PN → Br.C=C(PN)[SiH](C)CC: 2.31 ± 0.03, +0.98 ± 0.03
- N/C(=N\O)[C@@H](Br)[C@H](N)N=O → Br.N/C(=C/C(N)N=O)N=O: 2.70 ± 0.09, +1.71 ± 0.03
- COC(N)PBr → Br.NC1OCP1: 3.06 ± 0.02, +1.34 ± 0.02
- CC[C@@H]1S[C@@](N)(Br)[C@H]1C → Br.CCC1SC(N)=C1C: 3.11 ± 0.03, +0.83 ± 0.03